Computed reactions, easiest found (gas phase, electronic energies; relative to separate molecules; products apart, ions in contact; closed-shell steps only; from a machine-learned potential)

reaction, barrier, reaction energy (kcal/mol)
BOC(C)(C)C(=C)Cl >> CC1(C)OBCC1Cl  36 ± 1  -32 ± 1
BOC(C)(C)C(=C)Cl >> B=O.CC(C)=C(C)Cl  38 ± 1  -10 ± 1
BOC(C)(C)C(=C)Cl >> CC1(C)OBC=C1Cl.[H][H]  41 ± 1  -2 ± 1
BOC(C)(C)C(=C)Cl >> BO.C=C(C)C(=C)Cl  63 ± 1  12 ± 1
BOC(C)(C)C(=C)Cl >> BOC(C)(C)C#C.Cl  73 ± 1  32 ± 1
BOC(C)(C)C(=C)Cl >> BOC(=C)C(C)(C)Cl  76 ± 1  -2 ± 1
CCN1CCN(OC)C1(C)Cl >> C=C1N(OC)CC[NH+]1CC.[Cl-]  74 ± 1  35 ± 1
CCN1CCN(OC)C1(C)Cl >> CCN1CC=NC1(C)Cl.CO  76 ± 1  -20 ± 1
CCN1CCN(OC)C1(C)Cl >> C=C.CON1CCNC1(C)Cl  77 ± 1  24 ± 1
CCN1CCN(OC)C1(C)Cl >> C=C1N(CC)CC[NH+]1OC.[Cl-]  78 ± 1  46 ± 1
C=C1CCC1C(=O)OCBr >> O=C(C=C1CCC1)OCBr  50 ± 2  -4 ± 1
C=C1CCC1C(=O)OCBr >> C#CCCCC(=O)OCBr  74 ± 2  8 ± 1
C=C1CCC1C(=O)OCBr >> C=C1CC/C1=C(/O)OCBr  74 ± 1  26 ± 1
C=C1CCC1C(=O)OCBr >> BrCOC1OCC2=C1CC2  79 ± 1  30 ± 1
C=C1CCC1C(=O)OCBr >> C=C=CC/C=C(\O)OCBr  80 ± 1  33 ± 1
C=C1CCC1C(=O)OCBr >> O[C@@]1(OCBr)CC2=CC[C@H]21  82 ± 1  54 ± 1
N#CF.OC1(Br)CC1 >> N=C(F)OC1(Br)CC1  44 ± 1  -32 ± 1
N#CF.OC1(Br)CC1 >> F.N#COC1(Br)CC1  50 ± 1  -12 ± 1
N#CF.OC1(Br)CC1 >> N=C(F)[C@@H]1C[C@]1(O)Br  71 ± 1  -36 ± 1
FC1=CCCC1.NOC(=S)Cl >> NO[C@@](S)(Cl)[C@@H]1CCC=C1F  27 ± 1  -15 ± 1
FC1=CCCC1.NOC(=S)Cl >> NO[C@@H](Cl)S[C@@]1(F)C=CCC1  32 ± 1  -13 ± 1
FC1=CCCC1.NOC(=S)Cl >> NO[C@@](S)(Cl)[C@@]1(F)C=CCC1  38 ± 1  -16 ± 1
FC1=CCCC1.NOC(=S)Cl >> NO[C@@]1(F)CCC[C@H]1C(=S)Cl  43 ± 1  -25 ± 1
CC(C)O/N=C1\CC1S >> C=C(C=[SH+])[N-]OC(C)C  29 ± 2  25 ± 2
CC(C)O/N=C1\CC1S >> C=CC.O=N[C@@H]1C[C@H]1S  58 ± 1  20 ± 1
CC(C)O/N=C1\CC1S >> C=CC.O=N[C@@H]1C[C@@H]1S  58 ± 1  22 ± 1
COCNN.N=C(Cl)CCl >> COCN(N)C(=N)CCl.Cl  21 ± 1  -12 ± 1
COCNN.N=C(Cl)CCl >> CNC(Cl)(CCl)OCNN  80 ± 1  -13 ± 1
CPC1(N)CO1.N[SiH2]NCO >> CP[C@@](C)(N)O[Si@@H](N)NCO  52 ± 1  -73 ± 1
CPC1(N)CO1.N[SiH2]NCO >> CP[C@@](C)(N)O[Si@H](N)NCO  52 ± 1  -73 ± 1